Addition, calculated (electronic energies, gas phase; relative to separate molecules; closed-shell steps only; from a machine-learned potential)

reaction energy in kcal/mol
C=CCCCl.C=COC | COCCC/C=C\CCl | -19.8 ± 0.6
C#N.FC(F)(F)c1ccc(CCCl)cc1 | N=CC1C=C(C(F)(F)F)C=C/C1=C/CCl | 20.7 ± 1.1
CC(=O)OCCCl.c1cc[nH]c1 | C[C@](O)(OCCCl)[C@@H]1C=CN=C1 | 18.2 ± 0.8
C=CC(=C)C.CC(Cl)CCl | C=CC(C)(C)[C@H](Cl)[C@@H](C)Cl | -15.9 ± 0.7
C=C(C)CCCl.C=CO | C=C(C)[C@H](CCl)[C@H](C)O | -23.2 ± 0.6
C=CCCCl.C=P | PCC/C=C/CCl | -25.4 ± 0.5
Br.CC(Cl)c1ccc(C(F)(F)F)cc1 | C[C@H](Cl)C1=C[C@@H](Br)[C@H](C(F)(F)F)C=C1 | 11.7 ± 1.0
N/C(Br)=C(/O)Cl.O[C@H]1C[C@H]1Br | N[C@](Br)(O[C@H]1C[C@H]1Br)[C@@H](O)Cl | -24.6 ± 0.8
C=CO.OB(O)CCCl | OCCOB(O)CCCl | -8.4 ± 0.6
CC(Cl)C(N)=O.O=CO | C[C@H](Cl)[C@](N)(O)C(=O)O | -0.1 ± 0.6
BO.CC(S)Cl | [OH2+][BH2-]CC(S)Cl | 15.7 ± 0.4
C=CC(=C)OC.FCCCCl | CO/C(C)=C/CC(CF)CCl | -21.2 ± 0.8
Br.FC(F)(F)c1ccc(CCCl)cc1 | FC(F)(F)C1=CC=C(CCCl)C(Br)C1 | 10.4 ± 1.0
ClC1=NCC=N1.O[C@H]1C[C@H]2ON12 | O[C@H]1C[C@@]2([C@@H]3CNC(Cl)=N3)ON12 | -23.4 ± 0.8
C=CO.ClCCBr | [OH2+][CH-]CC(Br)CCl | 58.3 ± 0.5